Calculated reaction energies (gas phase, no zero-point energy; products apart; closed-shell steps only; ±2 kJ/mol)

Reactant: C[PH]#[N+]/C=C(\[O-])F
Product: C/P=N/C=C(\O)F
Reaction energy: 52 kJ/mol

Reactant: C[PH]#[N+]/C=C(\[O-])F
Product: C/P=[NH+]/C=C(\[O-])F
Reaction energy: 22 kJ/mol

Reactant: C[PH]#[N+]/C=C(\[O-])F
Product: CP1N=CC1(O)F
Reaction energy: 74 kJ/mol


Reactant: C=C(N=N)SC(C)=O
Product: C=[C-][SH+]C(C)=O.N#N
Reaction energy: 90 kJ/mol

Reactant: C=C(N=N)SC(C)=O
Product: CC(=O)CC(=S)N=N
Reaction energy: 16 kJ/mol

Reactant: C=C(N=N)SC(C)=O
Product: C[C]SC(C)=O.N#N
Reaction energy: -5 kJ/mol

Reactant: C=C(N=N)SC(C)=O
Product: C=C([O-])SC(=C)N=[NH2+]
Reaction energy: 190 kJ/mol

Reactant: C=C(N=N)SC(C)=O
Product: C=C(O)SC(=C)N=N
Reaction energy: 69 kJ/mol


Reactant: CSC(C)=C1CC1
Product: CC(=S)C1(C)CC1
Reaction energy: -69 kJ/mol

Reactant: CSC(C)=C1CC1
Product: C=C/C=C(\C)SC
Reaction energy: -81 kJ/mol


Reactant: C=C(CCC(N)=O)/N=C/O
Product: C=C(CCC(N)=O)NC=O
Reaction energy: -56 kJ/mol

Reactant: C=C(CCC(N)=O)/N=C/O
Product: C=C(CCC(=N)O)/N=C/O
Reaction energy: 51 kJ/mol

Reactant: C=C(CCC(N)=O)/N=C/O
Product: N[C@@]12CCC(=N[C@@H](O)O1)C2
Reaction energy: 138 kJ/mol

Reactant: C=C(CCC(N)=O)/N=C/O
Product: CC1(/N=C/O)CCC(=N)O1
Reaction energy: -1 kJ/mol